Isomers, calculated energies in kcal/mol (electronic energies, gas phase; best shapes found)

| isomer | energy |
|---|---|
| C=C/C(=C\N(C)C)ON=O | 0 |
| CN(C)C=C=CC[N+](=O)[O-] | 10 ± 1 |
| CN(C)C=C=CCON=O | 13 ± 1 |
| CN(C)C=C=C/C=[N+](\[O-])O | 18 ± 1 |
| C[N+](C)=C=C=CCN([O-])O | 54 ± 2 |